Reactions found by calculation (gas phase, no zero-point energy; products apart)

reactant: CC(O)/C=N\[C:4]#C[O:3][CH2:2][CH3:1]
product: CC(O)/C=N\[CH:4]=C=[O:3].[CH2:1]=[CH2:2]
bonds: broken C1–H5, C2–O3; formed C4–H5
barrier: 138 ± 3 kJ/mol
reaction energy: -44 ± 3 kJ/mol

reactant: CCO[C:1]#C/N=C\[CH:2](C)O
product: CCO[CH:1]=C=N/C=[C:2](\C)O
bonds: broken C2–H3; formed C1–H3
barrier: 190 ± 3 kJ/mol
reaction energy: -75 ± 3 kJ/mol

reactant: CCO[C:1]#C/N=C\[CH:2](O)[CH3:3]
product: CCO[C:1](=C=N/C=[CH:2]/O)[CH3:3]
bonds: broken C2–C3; formed C1–C3
barrier: 294 ± 3 kJ/mol
reaction energy: -68 ± 3 kJ/mol

reactant: CCOC#C/[N:1]=[CH:2]\C(C)O
product: CCOC#C[NH:1][C:2]C(C)O
bonds: broken C2–H3; formed N1–H3
barrier: 348 ± 3 kJ/mol
reaction energy: 163 ± 3 kJ/mol

reactant: C(=C1\CCC1=[NH:2])/[CH3:1]
product: C(C1=C([NH2:2])CC1)=[CH2:1]
bonds: broken C1–H3; formed N2–H3
barrier: 145 ± 2 kJ/mol
reaction energy: 12 ± 2 kJ/mol

reactant: C/C=C1/C[CH2:1][C:2]1=[NH:3]
product: C/C=C(/C[CH3:1])[C:2]#[N:3]
bonds: broken C1–C2, N3–H4; formed C1–H4
barrier: 345 ± 2 kJ/mol
reaction energy: -99 ± 2 kJ/mol

reactant: C/C=C1/C[CH2:1][C:2]1=[NH:3]
product: C/C=C1/C[C@@H:1]2[C@H:2]1[NH:3]2
bonds: broken C1–H4; formed C1–N3, C2–H4
barrier: 350 ± 9 kJ/mol
reaction energy: 94 ± 2 kJ/mol

reactant: C/[CH:1]=C1/[CH2:2][CH2:3][C:4]1=N
product: C[CH2:1]C([CH:2]=[CH2:3])=[C:4]=N
bonds: broken C2–H5, C3–C4; formed C1–H5
barrier: 367 ± 2 kJ/mol
reaction energy: 17 ± 2 kJ/mol